Calculated reactions, lowest barriers found (electronic energies, gas phase; products apart; closed-shell steps only)

**CN/C(=C(\O)Cl)C(C)C**

| product | barrier (kcal/mol) | reaction energy (kcal/mol) | kind |
|---|---|---|---|
| CNC(=C=O)C(C)C.Cl | 50.4 ± 0.6 | +16.4 ± 0.6 | loss of hydrogen chloride |
| C.CC(C)C(=N)C(=O)Cl | 63.8 ± 2.1 | -9.0 ± 0.6 | loss of methane |
| C/N=C(\C(=O)Cl)C(C)C.[H][H] | 73.0 ± 0.6 | +15.6 ± 0.6 | loss of hydrogen |

**CC1(C)OC(=S)OCC1F**

| product | barrier (kcal/mol) | reaction energy (kcal/mol) | kind |
|---|---|---|---|
| C=C(C)C(F)COC(=O)S | 41.2 ± 0.7 | -2.0 ± 0.7 |  |
| C=C(C)C(F)COC(O)=S | 56.4 ± 0.7 | +3.5 ± 0.7 |  |
| CC(C)(F)C1COC(=S)O1 | 58.9 ± 0.7 | -8.7 ± 0.7 |  |
| CC(C)=C(F)COC(=O)S | 63.9 ± 0.8 | -3.4 ± 0.7 |  |
| CC1(C)C=COC(=S)O1.F | 65.2 ± 0.7 | +10.3 ± 0.7 | loss of hydrogen fluoride |

**CCN[C@@H]1CC[C@H](O)C1=O**

| product | barrier (kcal/mol) | reaction energy (kcal/mol) | kind |
|---|---|---|---|
| CC=N.OC1=CCCC1O | 64.7 ± 0.7 | +21.9 ± 0.7 |  |
| C=CC(NCC)/C(O)=C/O | 87.2 ± 2.1 | +24.7 ± 0.7 |  |
| CCNC(CC)C(=O)C=O | 94.5 ± 0.7 | +12.1 ± 0.7 |  |

**CC[C@@H]1C[C@@]1(C)COC**

| product | barrier (kcal/mol) | reaction energy (kcal/mol) | kind |
|---|---|---|---|
| CC/C(C)=C(\C)COC | 72.0 ± 0.4 | -4.6 ± 0.4 |  |
| C=C(CC)C(C)COC | 72.1 ± 0.4 | -4.5 ± 0.4 |  |
| C/C=C/C(C)(C)COC | 79.1 ± 2.0 | -7.0 ± 0.4 |  |
| C=C(COC)C(C)CC | 79.6 ± 0.4 | -4.0 ± 0.4 |  |